Calculated reactions (electronic energies, gas phase; products apart; machine-learned potential, ±0.6 kcal/mol)

C[NH:1]C1=[N:2]CCCO1 → C/[N:1]=C1\OCCC[NH:2]1 ([1,3] hydrogen shift): broken N1–H3; formed N2–H3; ΔE = +6 kcal/mol, barrier 48 kcal/mol

CNC1=N[CH2:1][CH2:2][CH2:3][O:4]1 → CNC(N=[CH2:1])=[O:4].[CH2:2]=[CH2:3] (retro-[4+2] cycloaddition): broken C1–C2, C3–O4; ΔE = +22 kcal/mol, barrier 49 kcal/mol

C[NH:1][C:2]1=NCCC[O:3]1 → C[N:1]=[C:2]=NCCC[OH:3] (rearrangement): broken N1–H4, C2–O3; formed O3–H4; ΔE = +21 kcal/mol, barrier 62 kcal/mol

CNC1=[N:1]C[CH2:2][CH2:3][O:4]1 → CNC([NH:1]C[CH:2]=[CH2:3])=[O:4] (rearrangement): broken C2–H5, C3–O4; formed N1–H5; ΔE = -4 kcal/mol, barrier 72 kcal/mol

CNC1=NC[CH2:1][CH2:2][O:3]1 → CN/C(=N/C[CH:1]=[CH2:2])[OH:3] (rearrangement): broken C1–H4, C2–O3; formed O3–H4; ΔE = +12 kcal/mol, barrier 78 kcal/mol